Computed reactions, easiest found (gas phase, no zero-point energy; products apart; machine-learned potential)

reaction, barrier, reaction energy (eV)
C=C=C(C)C(S)PC >> CC#CC.CPC=S  1.69 ± 0.02  0.81 ± 0.02
C=C=C(C)C(S)PC >> C=C/C(C)=C/S.C=P  1.74 ± 0.02  0.56 ± 0.02
C=C=C(C)C(S)PC >> C=C=C(C)/C=P\C.S  2.43 ± 0.02  0.78 ± 0.02
C=C=C(C)C(S)PC >> CPC1SC(C)=C1C  2.52 ± 0.09  -0.87 ± 0.03
C=C=C(C)C(S)PC >> C=C=C(C)C(C)PS  2.86 ± 0.02  -0.54 ± 0.02
CC1NCOC(=C=S)[SiH2]1 >> CC1NCC(=S)C(=O)[SiH2]1  1.81 ± 0.03  -0.52 ± 0.03
CC1NCOC(=C=S)[SiH2]1 >> C=NC(C)[SiH2]C(O)=C=S  1.84 ± 0.03  0.31 ± 0.03
CC1NCOC(=C=S)[SiH2]1 >> C=NC(C)[SiH2]C(=O)C=S  1.89 ± 0.03  0.02 ± 0.03
CC1NCOC(=C=S)[SiH2]1 >> CC(NC=O)[SiH2]C#CS  2.26 ± 0.03  -0.67 ± 0.03
CC1NCOC(=C=S)[SiH2]1 >> CC[SiH]1NCOC1=C=S  2.93 ± 0.03  -1.10 ± 0.03
CC1NCOC(=C=S)[SiH2]1 >> C=C[SiH2]C(=C=S)OCN  3.51 ± 0.03  0.42 ± 0.03